Computed reactions and their energies (gas phase, no zero-point energy; reactants and products apart)

product, reaction energy (kcal/mol)

Start: C=CC(O)(F)NN=C
C=CC(=O)NN=C.F	0.7 ± 0.6
C=C/C(O)=N\N=C.F	4.9 ± 0.6
C=C/C(F)=N\N=C.O	12.6 ± 0.6
C=C/C(F)=N/N=C.O	13.3 ± 0.6
C#N.C=CC(N)(O)F	-14.0 ± 0.6
Start: CONC1=CC1.N/C(=C\O)CO
CONC1(C(N)(C=O)CO)CC1	-56.2 ± 0.8
Start: C/N=N/C=C/P.OC#CC(F)=S
CN(N/C=C/P)C(=C=O)C(F)=S	-42.7 ± 0.8
CN(/N=C/C=P)SC(F)=C=CO	-16.5 ± 0.8
CN=[N+]=CC(P)C(O)=C=C(F)[S-]	9.3 ± 2.2